Isomers by computed energy, kJ/mol (electronic energies, gas phase; best shapes found; machine-learned potential)

isomer,energy
BrC1=CC=C[SiH2]O1,0
[SiH3]c1ccc(Br)o1,120 ± 2
O=C(Br)C=C=C[SiH3],176 ± 2
O=C(Br)/C=C\C=[SiH2],194 ± 2
[SiH2]=C1C=CC(Br)O1,238 ± 2
O=C(Br)CC=C=[SiH2],261 ± 2
[SiH2-]C1C=CC(Br)=[O+]1,297 ± 2

isomer,energy
O=CCOC(=O)C[SiH2]O,0
O=C(O)COC(=O)C[SiH3],72 ± 3
C=C(O[SiH3])OCC(=O)O,98 ± 3
O=C1COC(O)(C[SiH3])O1,115 ± 3
O=C(O)CO/C(O)=C/[SiH3],170 ± 3
O=C(C[SiH3])OC=C(O)O,184 ± 3

isomer,energy
C/C(O)=C/C(=O)OCc1ccc(F)cc1,0
CC(=O)CC(=O)OCc1ccc(F)cc1,15 ± 4
C=C1C=CC(F)=CC1OC(=O)CC(C)=O,139 ± 4

isomer,energy
C[C@H]1N=CP[Si@H]1O,0
C=C[SiH](O)PC=N,57 ± 2
C[C@H]1[Si@H](O)P1C=N,62 ± 2
C=C[SiH]([O-])/[NH+]=C/P,122 ± 2

isomer,energy
CC(=O)NCC(=O)OCc1cccs1,0
CC1=NCC(O)(OCc2cccs2)O1,83 ± 4
C=C(O)NCC(=O)OCc1cccs1,107 ± 4

isomer,energy
CS(=O)(=O)c1ccc(C(=O)OO)o1,0
C=S(=O)(O)c1ccc(C(=O)OO)o1,193 ± 4
CS1(=O)=C=CC(C(=O)C(=O)OO)O1,273 ± 4